Computed reactions, easiest found (gas phase, electronic energies; reactants and products apart; machine-learned potential)

# C=C(C)CC(C)(O)O
  C=C(C)C.CC(=O)O   Ea = 42.9 ± 0.3 kcal/mol; ΔE -0.5 ± 0.3 kcal/mol
  C=C(C)CC(C)=O.O   Ea = 44.9 ± 0.3 kcal/mol; ΔE +9.6 ± 0.3 kcal/mol
  C=C(C)/C=C(/C)O.O   Ea = 67.8 ± 0.3 kcal/mol; ΔE +16.0 ± 0.3 kcal/mol
  C[C@H]1CO[C@@](C)(O)C1   Ea = 78.8 ± 0.3 kcal/mol; ΔE -6.1 ± 0.3 kcal/mol
  C.C=C(C)CC(=O)O   Ea = 82.2 ± 0.3 kcal/mol; ΔE -1.2 ± 0.3 kcal/mol


# CC=C=C1SCOC=C1C
  C=S.CC=C=C=C(C)C=O   Ea = 49.9 ± 0.7 kcal/mol; ΔE +36.8 ± 0.7 kcal/mol
  C=C=COCSC#CCC   Ea = 75.9 ± 0.7 kcal/mol; ΔE +44.9 ± 0.7 kcal/mol
  CC=C=C=C(C)COC=S   Ea = 78.3 ± 0.7 kcal/mol; ΔE +19.8 ± 0.7 kcal/mol


# OC1=CC(S)OCC1
  OCC/C(O)=C\C=S   Ea = 41.5 ± 0.6 kcal/mol; ΔE +6.6 ± 0.6 kcal/mol
  OC1=CCOC=C1.S   Ea = 47.1 ± 0.6 kcal/mol; ΔE +20.1 ± 0.6 kcal/mol
  O=C1C=COCC1.S   Ea = 48.8 ± 0.6 kcal/mol; ΔE +5.5 ± 0.6 kcal/mol
  O=C1CCOC(S)C1   Ea = 60.5 ± 0.6 kcal/mol; ΔE -7.4 ± 0.6 kcal/mol
  O[C@H]1CCO[C@@H]2S[C@H]12   Ea = 67.0 ± 0.6 kcal/mol; ΔE +5.1 ± 0.6 kcal/mol
  C=C/C(O)=C\C(O)S   Ea = 77.0 ± 0.6 kcal/mol; ΔE +14.6 ± 0.6 kcal/mol
  CCOC(S)C=C=O   Ea = 94.8 ± 0.6 kcal/mol; ΔE +15.8 ± 0.6 kcal/mol


# OCN=C=C=S
  C=O.N#CC=S   Ea = 20.6 ± 2.0 kcal/mol; ΔE -15.1 ± 2.0 kcal/mol
  N#CC(=S)CO   Ea = 41.6 ± 2.1 kcal/mol; ΔE -39.3 ± 2.0 kcal/mol
  C=O.N=C=C=S   Ea = 49.5 ± 2.0 kcal/mol; ΔE +18.0 ± 2.0 kcal/mol
  O/C=N/C#CS   Ea = 54.8 ± 2.0 kcal/mol; ΔE -15.5 ± 2.0 kcal/mol
  O/C=N/C=C=S   Ea = 58.8 ± 2.1 kcal/mol; ΔE -27.6 ± 2.0 kcal/mol


# C=CN1CNCC=C1C
  C=C/N=C(\C)C=C.C=N   Ea = 46.3 ± 0.7 kcal/mol; ΔE +31.6 ± 0.7 kcal/mol
  C=CN/C(C)=C\CN=C   Ea = 55.1 ± 0.6 kcal/mol; ΔE +12.8 ± 0.6 kcal/mol
  C=C/N=C(\C)CCN=C   Ea = 62.7 ± 0.6 kcal/mol; ΔE +12.0 ± 0.6 kcal/mol
  C=CC(C)N(C=C)C=N   Ea = 84.0 ± 0.7 kcal/mol; ΔE +7.4 ± 0.6 kcal/mol
  C=C=CCNC/N=C\C   Ea = 84.3 ± 0.7 kcal/mol; ΔE +32.8 ± 0.6 kcal/mol


# COC1OCNS1
  C=[NH+][S-].COC=O   Ea = 20.8 ± 0.5 kcal/mol; ΔE +12.5 ± 0.6 kcal/mol


# COOC(C)=O.CSSCS
  CC(=O)O.COSCSSC   Ea = 24.2 ± 0.8 kcal/mol; ΔE -51.4 ± 0.8 kcal/mol
  COO.CSSCSC(C)=O   Ea = 39.8 ± 0.8 kcal/mol; ΔE +3.0 ± 0.8 kcal/mol


# C[C@H]1O[C@@H](F)OC=C1F
  C/C=C(\F)C=O.O=CF   Ea = 34.9 ± 0.6 kcal/mol; ΔE +4.6 ± 0.7 kcal/mol
  C=C/C(F)=C\OC(O)F   Ea = 72.5 ± 0.6 kcal/mol; ΔE +8.0 ± 0.6 kcal/mol
  C[C@H]1O[C@@H](F)[C@@]1(F)C=O   Ea = 74.0 ± 2.1 kcal/mol; ΔE +10.9 ± 0.6 kcal/mol
  C/C=C(/F)COC(=O)F   Ea = 86.7 ± 0.6 kcal/mol; ΔE -15.1 ± 0.6 kcal/mol
  CC1=C=COC(F)O1.F   Ea = 97.0 ± 0.6 kcal/mol; ΔE +47.5 ± 0.6 kcal/mol
  C=C(F)C(C)OC(=O)F   Ea = 100.4 ± 0.6 kcal/mol; ΔE -17.3 ± 0.6 kcal/mol